[1,5] hydrogen shift: 5 computed examples (gas phase, no zero-point energy; closed-shell steps only; machine-learned potential, ±0.7 kcal/mol)

(reaction energy; kcal/mol)
CC1(NN)NCNC(Br)=C1N → CC1([NH2+]N)NC[N-]C(Br)=C1N: 35
C=CC1=C(C)C(N)=CCN1 → C=C1C(N)=CCN/C1=C/C: 3
CC1C=NC(=O)CO1 → CC1=CN=C(O)CO1: -5
C=C(F)CC/C(N)=C/N=O → C=C(F)CCC(=N)/C=N\O: -6
C=C(C)C1=CC=C2SCC21 → C=C(C)C1C=CC2=C1CS2: 8